[R]CC(N)(O)O (loss of water): calculated barriers for 6 substituents R (gas phase, electronic energies; products apart; lowest routes found; ±0.6 kcal/mol)

R = 4-aminophenyl: Nc1ccc(CC(N)(O)O)cc1 → NC(=O)Cc1ccc(N)cc1.O

R,barrier / kcal/mol,reaction energy / kcal/mol
mercapto,34.9,-2.4
methoxycarbonyl,35.5,-2.5
propynyl,36.4,-3.9
4-aminophenyl,38.0,-3.4
2-oxopropyl,38.9,-3.6
carboxy,40.4,-2.2